Computed reactions, easiest found (electronic energies, gas phase; products apart; from a machine-learned potential, ±2 kcal/mol)

C/N=C(\N=O)NC
1. C=N/C(=N\O)NC; activation energy 27 kcal/mol   reaction energy -11 kcal/mol  ([1,5] hydrogen shift)
2. CNC1=NOCN1; activation energy 69 kcal/mol   reaction energy -23 kcal/mol
3. CN(C)C(=N)N=O; activation energy 78 kcal/mol   reaction energy 0 kcal/mol  ([1,3] shift of a group)
4. CN=C=NC.N=O; activation energy 78 kcal/mol   reaction energy 27 kcal/mol